Loss of ammonia: 6 computed examples (gas phase, no zero-point energy; relative to the pair in contact; products in contact; closed-shell steps only)

barrier, reaction energy in eV
- NCC=O.[NH4+] → C=O.C=[NH2+].N: 3.03 ± 0.02, +0.98 ± 0.02
- N#CCN.[NH4+] → C=[NH2+].N.[C-]#[NH+]: 1.08 ± 0.02, +0.65 ± 0.02
- N#CCCN.[NH4+] → CC=[NH2+].N.[C-]#[NH+]: 3.81 ± 0.02, +1.24 ± 0.02
- C=CCCN.[NH4+] → C=CC.C=[NH2+].N: 0.95 ± 0.02, +0.67 ± 0.02
- NCc1ccc(C(F)(F)F)cc1.[NH4+] → F.N.NCc1ccc([C+](F)F)cc1: 1.48 ± 0.04, +1.31 ± 0.04
- NCC(F)F.[NH4+] → F.FC1C[NH2+]1.N: 1.73 ± 0.02, +1.27 ± 0.02